Lowest calculated barriers found (gas phase, electronic energies; products apart)

reaction, barrier, reaction energy (kJ/mol)
COC(F)(S)N(C)C[SiH2]Cl >> COC(=S)N(C)C[SiH2]Cl.F  91 ± 3  -39 ± 3
COC(F)(S)N(C)C[SiH2]Cl >> COC(F)([S-])[NH+](C)C[SiH2]Cl  120 ± 3  36 ± 3
COC(F)(S)N(C)C[SiH2]Cl >> CNC[SiH2]Cl.COC(F)=S  141 ± 3  49 ± 3
COC(F)(S)N(C)C[SiH2]Cl >> CN(C[SiH2]Cl)C(F)=S.CO  159 ± 3  16 ± 3
COC(F)(S)N(C)C[SiH2]Cl >> COC(F)(S)[NH+](C)C[SiH-]Cl  228 ± 3  177 ± 3
COC(F)(S)N(C)C[SiH2]Cl >> C.CN1C[Si@@H](Cl)O[C@]1(F)S  274 ± 3  -149 ± 3
COC(F)(S)N(C)C[SiH2]Cl >> CN(C[SiH2]Cl)C(=O)F.CS  308 ± 3  -71 ± 3
C=CC1(CBr)OCC=C1F >> C[C@@H]1[C@]2(CBr)OC=C[C@]12F  199 ± 3  7 ± 3
C=CC1(CBr)OCC=C1F >> C=CC1(Br)COCC=C1F  237 ± 3  -9 ± 3
C=CC1(CBr)OCC=C1F >> C=C.Fc1ccoc1CBr  252 ± 3  38 ± 3
C=CC1(CBr)OCC=C1F >> FC1=CCOCC=C1CBr  268 ± 9  -11 ± 3
C=CC1(CBr)OCC=C1F >> C=Cc1occc1F.CBr  276 ± 3  14 ± 3
C=CC1(CBr)OCC=C1F >> C#C.FC1=C(CBr)OCC1  318 ± 3  168 ± 3
CNC(CN)PO >> C[NH2+]C(CN)[P-]O  188 ± 2  137 ± 2
CNC(CN)PO >> CN[PH](O)=CCN  287 ± 2  16 ± 2
CNC(CN)PO >> C[NH+](CCN)P[O-]  319 ± 2  5 ± 2
CNC(CN)PO >> C/N=C\PO.CN  430 ± 2  98 ± 2
CNC(CN)PO >> C=N.CNCPO  432 ± 2  101 ± 2
F/C(Cl)=C(/F)C1(Br)CC1 >> FC(=C1CC1)C(F)(Cl)Br  223 ± 9  36 ± 3
F/C(Cl)=C(/F)C1(Br)CC1 >> C=C/C(Br)=C(/F)C(F)Cl  238 ± 9  -46 ± 3
F/C(Cl)=C(/F)C1(Br)CC1 >> FC1=C(Br)CCC1(F)Cl  242 ± 3  -135 ± 3
F/C(Cl)=C(/F)C1(Br)CC1 >> Br.F/C(Cl)=C(/F)C1=CC1  254 ± 9  170 ± 3
F/C(Cl)=C(/F)C1(Br)CC1 >> FCCC(Br)=C=C(F)Cl  341 ± 3  20 ± 3